Calculated start, saddle point and product (electronic energies, gas phase; ±0.02 eV)

C[S+](O)CC(C)(O)O → C=[S+]C.CC(=O)O.O

19
reactant, positions in Å
C -0.3 -0.3 1.1
C -0.7 0.4 -0.2
O -0.7 -0.6 -1.2
O 0.4 1.3 -0.5
C -2.0 1.2 -0.1
S 1.4 -0.9 1.3
C 1.7 -1.8 -0.2
O 2.3 0.4 1.2
H -1.0 -1.1 1.3
H -0.4 0.4 1.9
H -1.4 -0.4 -1.9
H 1.9 1.0 0.4
H 0.2 1.8 -1.3
H -1.9 2.0 0.6
H -2.8 0.5 0.2
H -2.2 1.6 -1.1
H 1.0 -2.6 -0.2
H 1.6 -1.2 -1.1
H 2.7 -2.2 -0.1

19
transition state, 1.73 eV above the reactant
C -0.3 -0.3 1.1
C -0.7 1.1 -0.7
O -0.2 0.4 -1.6
O 0.1 2.1 -0.3
C -2.2 1.2 -0.6
S 1.3 -0.7 1.1
C 1.4 -2.4 0.6
O 2.0 -0.1 -0.4
H -1.0 -1.1 0.7
H -0.6 0.3 1.9
H 0.8 0.3 -1.6
H 2.7 0.5 -0.1
H -0.4 2.7 0.3
H -2.4 1.6 0.4
H -2.6 0.2 -0.7
H -2.5 1.9 -1.3
H 1.0 -3.0 1.4
H 0.8 -2.5 -0.3
H 2.5 -2.6 0.4

19
product, 0.04 eV relative to the reactant
C -0.4 -1.5 1.9
C -0.9 1.5 -0.8
O -0.6 0.5 -0.2
O 0.0 2.3 -1.3
C -2.3 1.8 -1.1
S 1.2 -1.7 1.9
C 1.6 -2.7 0.4
O 2.3 0.2 0.2
H -1.0 -1.8 1.1
H -0.8 -0.9 2.7
H 1.4 0.6 -0.1
H 2.9 0.8 0.2
H -0.4 3.0 -1.8
H -2.6 2.7 -0.5
H -3.0 1.0 -0.8
H -2.5 2.1 -2.1
H 1.5 -3.7 0.7
H 0.8 -2.4 -0.3
H 2.5 -2.3 0.1

Bond lengths, start to saddle to product (Å; atoms in order): C1–C2 1.53, 2.38, 4.04; O3–H11 0.96, 0.98, 1.98; S6–O8 1.58, 1.73, 2.70; O8–H11 4.81, 1.79, 0.97


COCC(N)(O)CN → COCC(=O)CN.N (loss of ammonia)

20
reactant, positions in Å
C 0.2 0.1 0.7
O 1.6 0.5 0.8
N -0.1 -0.7 1.9
C -0.6 1.3 0.5
C 0.1 -0.9 -0.5
O 0.3 -0.2 -1.7
C 0.2 -1.1 -2.8
N -0.5 2.1 1.7
H 2.0 -0.1 1.3
H -0.9 -1.3 1.8
H -0.3 0.0 2.6
H -1.7 1.0 0.3
H -0.3 1.8 -0.4
H 0.8 -1.7 -0.4
H -0.9 -1.3 -0.5
H 1.0 -1.9 -2.7
H -0.7 -1.6 -2.9
H 0.5 -0.5 -3.7
H 0.4 2.5 1.8
H -1.2 2.9 1.6

20
transition state, 1.70 eV above the reactant
C 0.4 0.1 0.5
O 1.7 0.4 0.7
N 0.1 -0.6 1.9
C -0.5 1.4 0.5
C 0.1 -0.9 -0.6
O 0.2 -0.2 -1.8
C 0.0 -1.1 -2.9
N -0.4 2.1 1.7
H 1.3 -0.3 1.9
H -0.2 -1.5 1.9
H -0.4 0.1 2.5
H -1.6 1.1 0.3
H -0.2 1.9 -0.4
H 0.8 -1.7 -0.5
H -0.9 -1.3 -0.5
H 0.8 -1.9 -2.8
H -1.0 -1.6 -2.9
H 0.2 -0.5 -3.8
H 0.6 2.4 1.8
H -1.0 2.9 1.7

20
product, 0.15 eV relative to the reactant
C 0.9 0.4 0.2
O 1.8 0.4 0.9
N -0.7 -0.9 2.3
C -0.2 1.5 0.2
C 0.7 -0.6 -0.9
O -0.1 -0.2 -1.9
C -0.4 -1.2 -2.9
N -0.1 2.1 1.5
H 0.2 -1.2 2.7
H -1.4 -1.3 2.9
H -0.7 0.1 2.5
H -1.2 1.0 0.1
H -0.0 2.1 -0.6
H 1.7 -0.9 -1.3
H 0.3 -1.5 -0.4
H 0.6 -1.6 -3.3
H -0.9 -2.0 -2.4
H -1.0 -0.8 -3.7
H 0.8 2.3 1.8
H -0.6 3.1 1.5

Changing bonds at start, saddle and product (Å; atoms numbered as listed): C1–N3 1.45, 1.55, 2.98; O2–H9 0.96, 1.40, 2.89; N3–H9 2.25, 1.18, 1.01


C=CC(=S)C(O)CC → CC=C=S.CCC=O

18
reactant, positions in Å
C 0.8 -2.3 -1.9
C 0.3 -1.1 -2.1
C -0.6 -0.4 -1.1
S -2.2 -0.4 -1.4
C 0.1 0.3 0.0
O 1.0 -0.5 0.7
C -0.8 0.9 1.1
C -0.1 1.7 2.1
H 0.5 -2.9 -1.0
H 1.4 -2.8 -2.6
H 0.5 -0.5 -3.0
H 0.6 1.2 -0.4
H 1.6 -0.9 -0.0
H -1.6 1.5 0.7
H -1.3 0.0 1.6
H 0.7 1.2 2.6
H -0.7 2.1 2.9
H 0.4 2.6 1.6

18
transition state, 2.18 eV above the reactant
C 0.8 -2.1 -1.4
C 0.1 -1.1 -2.1
C -0.9 -0.4 -1.5
S -2.5 0.0 -1.5
C 0.3 0.5 0.0
O 1.3 -0.3 0.3
C -0.7 0.8 1.1
C -0.0 1.6 2.2
H 0.2 -2.7 -0.8
H 1.6 -2.5 -2.0
H 0.5 -0.6 -2.9
H 0.6 1.4 -0.6
H 1.3 -1.3 -0.5
H -1.5 1.3 0.7
H -1.1 -0.2 1.5
H 0.8 1.0 2.7
H -0.8 1.8 3.0
H 0.4 2.5 1.8

18
product, 0.35 eV relative to the reactant
C 0.3 -2.2 -1.7
C -0.1 -0.9 -2.2
C -1.3 -0.4 -1.9
S -2.8 0.1 -1.5
C 1.1 0.6 0.5
O 1.9 -0.4 0.5
C -0.1 0.6 1.4
C -0.1 1.9 2.2
H -0.4 -2.7 -1.1
H 0.6 -2.8 -2.6
H 0.5 -0.2 -2.8
H 1.3 1.4 -0.1
H 1.2 -2.1 -1.1
H -1.0 0.6 0.7
H -0.2 -0.3 2.0
H 0.7 1.9 3.0
H -1.1 2.0 2.8
H -0.0 2.8 1.6

Changing bonds at start, saddle and product (Å; atoms numbered as listed): C3–C5 1.52, 2.11, 3.58; O6–H13 0.96, 1.26, 2.47; C1–H13 2.48, 1.32, 1.09